Calculated reactions (electronic energies, gas phase; reactants and products apart; machine-learned potential)

N/N=C1/NN[CH2:1][S:2]1>>N/N=C(/N[NH+]=[CH2:1])[S-:2]
broken C1–S2
ΔE = +1.00 ± 0.02 eV   Ea = 1.70 ± 0.02 eV

N(=C1\[NH:2][NH:3][CH2:4][S:5]1)/[NH2:1]>>N(C(=[NH:2])[SH:5])=[NH:1].[NH:3]=[CH2:4]
broken N1–H6, N2–N3, C4–S5; formed S5–H6
ΔE = +0.83 ± 0.02 eV   Ea = 2.03 ± 0.03 eV

N/[N:1]=C1\SCN[NH:2]1>>N[NH:1]C1=[N:2]NCS1
broken N2–H3; formed N1–H3
ΔE = -0.07 ± 0.02 eV   Ea = 2.16 ± 0.02 eV

N/N=[C:1]1/[NH:2]NC[S:3]1>>NN=[C:1]=[N:2]NC[SH:3]
broken C1–S3, N2–H4; formed S3–H4
ΔE = +1.11 ± 0.02 eV   Ea = 2.89 ± 0.02 eV

O=C/[CH:1]=[CH:2]/CCl.[O+](=[O:3])[O-:4]>>O=C[C@H:1]1[C@H:2](CCl)[O:4]O[O:3]1
formed C1–O3, C2–O4
ΔE = -2.25 ± 0.03 eV   Ea = 0.16 ± 0.03 eV

C[C@@:1]12[O:2][C:3](=O)[O:4][C@@H:5]1[PH:6]2>>C[C:1](=[O:2])[CH:5]=[PH:6].O=[C:3]=[O:4]
broken C1–P6, O2–C3, O4–C5
ΔE = -0.54 ± 0.03 eV   Ea = 1.74 ± 0.02 eV

C[C@@:1]12OC(=O)O[C@@H:2]1[PH:3]2>>C[c:1]1oc(=O)o[c:2]1[PH2:3]
broken C1–P3, C2–H4; formed P3–H4
ΔE = -0.40 ± 0.02 eV   Ea = 1.95 ± 0.02 eV

O=C1O[C@H]2[C@@:2]([CH3:1])(O1)[PH:3]2>>O=C1OC([PH2:3])[C:2](=[CH2:1])O1
broken C1–H4, C2–P3; formed P3–H4
ΔE = -0.05 ± 0.02 eV   Ea = 2.99 ± 0.02 eV

C[C@:1]12OC(=O)O[C@H:2]1[PH:3]2>>C[CH:1]1OC(=O)O[CH:2]=[P:3]1
broken C1–C2, P3–H4; formed C1–H4
ΔE = +0.11 ± 0.03 eV   Ea = 4.28 ± 0.09 eV